Calculated relative energies of isomers, kcal/mol (electronic energies, gas phase; best shapes found; from a machine-learned potential)

| isomer | energy |
|---|---|
| CC1COC(=O)O1 | 0.0 |
| CC(=O)COC=O | 11.6 ± 0.3 |
| C=C(O)COC=O | 20.8 ± 0.3 |
| C/C(O)=C\OC=O | 23.4 ± 0.3 |
| C=C1COC(O)O1 | 28.0 ± 0.3 |

| isomer | energy |
|---|---|
| C=NC(=C)C | 0.0 |
| CCC1=NC1 | 14.5 ± 0.3 |
| CN=C1CC1 | 20.4 ± 0.3 |
| C=C1CN1C | 26.8 ± 0.4 |
| CNC1=CC1 | 35.1 ± 0.4 |

| isomer | energy |
|---|---|
| CC[N+]1=CO[BH2-]CC1=C=N | 0.0 |
| [BH3-][OH+]C1CCN1C(=C)C#N | 30.4 ± 0.7 |
| N=C=C1C[BH2-]OC2CC[NH+]12 | 32.5 ± 0.7 |
| N=C=C1C[BH2-][OH+]C2CCN12 | 36.5 ± 0.7 |

| isomer | energy |
|---|---|
| CNNc1cc(F)sc1OC | 0.0 |
| CNNC(C#CF)C(=S)OC | 48.4 ± 0.8 |
| CO[C@]1(S)[C@@H](C#CF)NN1C | 62.0 ± 0.8 |

| isomer | energy |
|---|---|
| C[C@H]1CN2C[C@@](N)(C1)[C@@H](N)O2 | 0.0 |
| C[C@H]1CN(O)C[C@](N)(C=N)C1 | 7.0 ± 0.8 |
| CC(C)CN1CC(=N)C(N)O1 | 12.7 ± 0.8 |

| isomer | energy |
|---|---|
| CC/C(C=O)=C(\N)C(C)=O | 0.0 |
| CCC1(C=O)OC(C)=C1N | 27.6 ± 0.7 |
| CC/C(=C\O)OC(C)=C=N | 47.4 ± 0.7 |

| isomer | energy |
|---|---|
| C=C[Si]1(Br)NNC(C)=C1O | 0.0 |
| C=C[Si@]1(Br)NN[C@H](C)C1=O | 2.3 ± 0.7 |
| C=C[Si](Br)(C=O)N/N=C\C | 9.8 ± 0.7 |
| C=C[Si@]1(Br)NN2[C@H](C)[C@]21O | 30.8 ± 0.7 |
| C=C[Si@]1(Br)NN2[C@H](C)[C@@]21O | 31.4 ± 0.7 |
| C=C[Si]1(Br)[NH2+]NC(C)=C1[O-] | 44.7 ± 0.7 |

| isomer | energy |
|---|---|
| C[C@H](N)[C@H](C)C(N)=O | 0.0 |
| C[C@H](N)[C@H](C)C(=N)O | 14.4 ± 0.6 |
| C/C(=C(\N)O)C(C)N | 21.7 ± 0.6 |

| isomer | energy |
|---|---|
| C[C@H]1C=N[C@@](C)(N)SS1 | 0.0 |
| C/C(=C/N=C(/C)N)SS | 3.1 ± 0.6 |
| CC(=[NH2+])N/C=C(/C)S[S-] | 7.5 ± 0.7 |
| CC(=N)/N=C\C(C)SS | 9.6 ± 0.6 |
| CC(=S)/C=N/C(C)(N)S | 15.0 ± 0.6 |
| C[C@]1(SS)C=N[C@]1(C)N | 19.6 ± 0.6 |
| CC(=S)/C=N\C(C)(N)S | 24.7 ± 0.6 |

| isomer | energy |
|---|---|
| C=C1CC[NH2+]C(=C)O1 | 0.0 |
| C=C=CC[NH2+]C(C)=O | 8.2 ± 0.6 |
| [CH2+]/C=C/CNC(C)=O | 12.8 ± 0.6 |
| [CH2+]/C(=C/CN)C(C)=O | 27.5 ± 0.6 |